Calculated reaction energies (electronic energies, gas phase; products apart; closed-shell steps only; from a machine-learned potential, ±2 kJ/mol)

# S=CN1C[SiH2][SiH2]CO1

| product | reaction energy (kJ/mol) |
|---|---|
| O=C[SiH2][SiH2]C/N=C/S | -85 |
| C1ON2CS[SiH](C2)[SiH2]1 | -80 |
| OC[SiH2][SiH2]/C=N/C=S | -57 |
| O=C[SiH2][SiH2]CNC=S | -118 |


# CC[C@@H](OCS)O[C@H](C)F

| product | reaction energy (kJ/mol) |
|---|---|
| C=S.CC[C@@H](O)O[C@H](C)F | 74 |
| C=COC(CC)OCS.F | 97 |
| C/C=C\OCS.CC(O)F | 99 |
| CCC(=O)OCS.CCF | -13 |


# CP(C)C(C)(O)CS

| product | reaction energy (kJ/mol) |
|---|---|
| C/C(=C\S)P(C)C.O | 48 |
| C=C(CS)P(C)C.O | 66 |
| C=S.CC(O)P(C)C | 129 |
| C.CP(C)C(=O)CS | 42 |
| CP(C)C(C)(O)C=S.[H][H] | 134 |